Computed reactions, easiest found (gas phase, electronic energies; products apart; closed-shell steps only; from a machine-learned potential)

Start: COCS/C=C1/CNOC1C
1. C/C=C(/C=[S+]/COC)CN[O-]; barrier 41.9 ± 2.2 kcal/mol, energy change +38.8 ± 2.1 kcal/mol
2. CC1=C(C=S)CNO1.COC; barrier 63.3 ± 2.1 kcal/mol, energy change +11.2 ± 0.8 kcal/mol
Start: CO[C@H](Cl)C(=N)[C@H](C)CF
1. C=O.CC(CF)/C(N)=C\Cl; barrier 58.6 ± 0.7 kcal/mol, energy change +19.4 ± 0.7 kcal/mol
2. CO/C(Cl)=C(/N)C(C)CF; barrier 70.9 ± 0.7 kcal/mol, energy change +4.7 ± 0.7 kcal/mol
3. C=C(C)C(=N)C(Cl)OC.F; barrier 72.5 ± 0.7 kcal/mol, energy change +14.2 ± 0.7 kcal/mol
4. CC(CF)C(=N)C=O.CCl; barrier 80.5 ± 0.7 kcal/mol, energy change +8.7 ± 0.7 kcal/mol
5. COC(Cl)/C(N)=C(\C)CF; barrier 98.6 ± 0.7 kcal/mol, energy change +7.5 ± 0.7 kcal/mol
6. CCCF.COC(Cl)C#N; barrier 108.0 ± 0.7 kcal/mol, energy change +16.1 ± 0.7 kcal/mol
7. CC(C#N)CF.COCCl; barrier 108.1 ± 2.1 kcal/mol, energy change +9.6 ± 0.7 kcal/mol
Start: C=C(C)C(C=S)OC(C)=S
1. CC(=O)SC/C(C)=C/C=S; barrier 30.4 ± 0.7 kcal/mol, energy change -18.9 ± 0.7 kcal/mol
2. C=C1C[C@](C)(S)O[C@H]1C=S; barrier 47.3 ± 0.7 kcal/mol, energy change -3.1 ± 0.7 kcal/mol
3. C=C1CSCC1OC(C)=S; barrier 55.9 ± 2.1 kcal/mol, energy change -16.0 ± 0.7 kcal/mol
Start: CC(=O)C1OCN1C
1. C/N=C/C(C)=O.C=O; barrier 35.1 ± 0.6 kcal/mol, energy change +0.8 ± 0.6 kcal/mol
2. C=NC.CC(=O)C=O; barrier 40.6 ± 0.6 kcal/mol, energy change +2.3 ± 0.6 kcal/mol
3. C=NCO/C=C(/C)O; barrier 53.4 ± 0.6 kcal/mol, energy change -0.4 ± 0.6 kcal/mol
4. C=C(O)C1OCN1C; barrier 72.4 ± 0.6 kcal/mol, energy change +7.7 ± 0.6 kcal/mol
5. C=C([O-])C(O)[N+](=C)C; barrier 73.4 ± 0.6 kcal/mol, energy change +17.9 ± 0.6 kcal/mol